Calculated barriers (electronic energies, gas phase; closed-shell steps only; from a machine-learned potential, ±0.5 kcal/mol)

Reactions of C=C1CN=CNC1
  C=C1CN(C=N)C1   Ea = 65.9 kcal/mol
  C=C1CN[C]NC1   Ea = 70.7 kcal/mol
  C=C=C.C=NC=N   Ea = 74.6 kcal/mol
  CC12CN=CN1C2   Ea = 76.6 kcal/mol
  C=CC/N=C\N=C   Ea = 79.6 kcal/mol
  [C-]#[N+]CC(=C)CN   Ea = 88.2 kcal/mol


Reactions of CCCC1=CC(CC)O1
  CC/C=C/C(=O)CCC   Ea = 27.1 kcal/mol
  C=C.CCCC1C=CO1   Ea = 67.6 kcal/mol